Isomers, calculated energies in kJ/mol (electronic energies, gas phase; best shapes found; machine-learned potential, ±3 kJ/mol)

isomer,energy
CNC(=S)C1(C)CNCC1=N,0
CNC(=S)C1(C)CNC=C1N,16
CNC(=S)[C@]12CNC[C@@]1(N)C2,45
CN/C(S)=C1/CNCC(=N)C1,101
C=NC[C@]1(C(=S)NC)C[C@H]1N,123

---

isomer,energy
C=C1CN2CNC1C2=C,0
C#CC(NC=N)C(=C)C,40
C#CC1NCNCC1=C,56
C#C[C@H]1NCN2C[C@]12C,84
C#CC(N)C(=C)CN=C,102
C#CC(N=C)C(=C)CN,106
C#CCNCNC=C=C,183

---

isomer,energy
C/C=C(\Cl)C(C)=O,0
CC(O)=C=C(C)Cl,103
CC#CC(C)(O)Cl,105
CC#CC(O)CCl,122

---

isomer,energy
C=C1CS[C@H](O)[C@H]1C,0
C/C=C(/C)CSC=O,9
C=C(C)C(C)SC=O,9
C=CC1(C)CSCO1,44

---

isomer,energy
CC1=NC[C@@H]2CCOC[SiH2][C@H]12,0
C=C[C@H]1CN=C(C)[C@H]1[SiH2]CO,48
C=CC1C/N=C(/C)OC[SiH2]C1,63
C/C(=C\[SiH2]CO)N1CC=CC1,74
C=N[C@@]1(C)CC=C[C@@H]1[SiH2]CO,84
C=C=NCC(C=C)C[SiH2]CO,180

---

isomer,energy
CC[Si](C)(C)[N+]#N,0
C[Si](C)(C)C[N+]#N,126
C=[N+]=N[Si](C)(C)C,179

---

isomer,energy
C=C1C=C(Br)SOS1,0
CC1=C=C(Br)SOS1,118
CC1(Br)C#CSOS1,178

---

isomer,energy
CC1=CN=C(F)C1(C)O,0
CC(=O)C1(F)NC=C1C,78
C/C(O)=C(C)/C=N/[C]F,186
C[C@]1(O)[C@@]2(C)C=N[C@@]12F,205

---

isomer,energy
CSCC(F)(F)C(C)C=O,0
CS[C@H]1OC[C@H](C)C1(F)F,14
CSCC(C)C(F)(F)C=O,24
CS[C@H]1OC[C@@H](F)[C@@]1(C)F,44
C=C(C)C(F)(F)C(O)SC,45
COCC(C)C(F)(F)C=S,99

---

isomer,energy
C=CC(=C)C(=C)F,0
C=C1C/C1=C(/C)F,103
C=C1C/C1=C(\C)F,103
C=C(F)C1=C(C)C1,108
CC1=CC/1=C(\C)F,142
CC12CC(F)=C1C2,221